Computed activation energies (electronic energies, gas phase; ±3 kJ/mol)

BCOC(C=O)/C=C/CC

| product | barrier (kJ/mol) | kind |
|---|---|---|
| CCC[C@@H]1BCO[C@H]1C=O | 154 |  |
| BCO[C@@H]1[C@H](O)[C@@H]1/C=C\C | 230 |  |